Loss of formaldehyde, calculated (gas phase, no zero-point energy; products apart; closed-shell steps only; from a machine-learned potential, ±3 kJ/mol)

(barrier, reaction energy; kJ/mol)
- C=C(C)C(N=O)OC → C=O.CC(C)=CN=O: 219, 18
- C/C(=C(/O)S)C(CN)CO → C/C(CCN)=C(/O)S.C=O: 401, 71
- CC(CN)(NO)OCO → C=O.CC(O)(CN)NO: 211, 70
- C=NC1(NC)COCO1 → C=O.CNC1=NCOC1: 172, 17
- C/C=C(\CF)OCO → C/C=C(/O)CF.C=O: 205, 57
- OCCC1C=N1 → C=O.CC1C=N1: 391, 75
- CNPC#CCCO → C=O.CC#CPNC: 402, 80
- C/C=C(\CF)OCO → C=O.CCC(=O)CF: 154, 9
- COC(C)/C(S)=C(\C)N → C/C=C(/S)C(C)N.C=O: 236, 84
- C#C/C(OC)=C1/CN([SiH3])C1=S → C=C=C=C1CN([SiH3])C1=S.C=O: 235, 83
- CCC(P)CN(S)CO → C=O.CCC(P)CNS: 198, 86
- C/C=C/C(O)(CO)N(C)CCl → C=O.CC/C=C(\O)N(C)CCl: 230, 78
- CNPC#CCCO → C=C=CPNC.C=O: 200, 106
- C=NC1(NC)COCO1 → C=N/C(CO)=N\C.C=O: 168, 85